Loss of hydrogen fluoride, calculated barrier (electronic energies, gas phase; closed-shell steps only; ±2 kJ/mol)

barrier in kJ/mol
COC(C)(O)F>>C=C(O)OC.F  197
COC(C)(O)CF>>CCC(=O)OC.F  297
NCPC(=O)C(O)F>>F.NCPC(=O)C=O  95
N[C@]1(F)CCS[C@H]1O>>F.N=C1CCSC1O  164
C=C[C@](C)(F)[C@@H](F)CC>>C=CC(C)(F)/C=C\C.F  272
FC(F)C1CCO1>>F.F/C=C1\CCO1  321
FC1CCO1>>C1=COC1.F  251
CN1CC=NC1(F)C=S>>CN1CC=NC1=C=S.F  166
CC(F)(CO)C(=S)S>>CC1(CO)SC1=S.F  150
C=C/C(C)=N/CC(O)F>>C=C/C(C)=N/C=C/O.F  257
FCC1CCO1>>C=C1CCO1.F  287
CC[C@H]1CC=C(F)[C@@H]1C>>CCC1CC=C=C1C.F  468